Loss of hydrogen cyanide: 6 computed examples (gas phase, no zero-point energy; products apart; closed-shell steps only; machine-learned potential, ±0.7 kcal/mol)

(barrier, reaction energy; kcal/mol)
C[C@]1(C=N)S[C@H](F)OC1=O | C#N.CC1=C(O)OC(F)S1 | 44.0 | +28.7
C=NC(C)(C=O)CCl | C#N.C/C(=C/O)CCl | 46.8 | +7.8
C=NN1CC(SC)CC1=O | C#N.CSC1CN=C(O)C1 | 50.1 | -2.4
C=CC1(N=C)OCCC=C1O | C#N.C=CC1=C(O)CCCO1 | 51.9 | +2.0
C=C(C)CC(C)(C=N)CC | C#N.C=C(C)CC(C)CC | 100.3 | +8.4
CC(C=N)=C(Cl)Cl | C#N.CC=C(Cl)Cl | 103.8 | +12.5